Calculated reaction energies (gas phase, no zero-point energy; reactants and products apart; closed-shell steps only)

reaction, reaction energy (kcal/mol)
Bn1cccc1O.C=C(C)OC#N>>BN1C=CC(C(=N)OC(=C)C)C1=O,-32.1 ± 0.9
Bn1cccc1O.C=C(C)OC#N>>BN1C=CC(C(C)(C)OC#N)C1=O,-35.0 ± 0.9
Bn1cccc1O.C=C(C)OC#N>>BN1[C@@H]2C=C[C@@]1(O)C[C@@]2(C)OC#N,-16.6 ± 0.9
Bn1cccc1O.C=C(C)OC#N>>BN1C=C[C@@H](C[C@H](C)OC#N)C1=O,-32.8 ± 0.9
C=CCCOC(C)=O.CNC>>CC(=O)OCCC(C)N(C)C,-21.5 ± 0.8
C=CCCOC(C)=O.CNC>>C.C=CCCOC(=O)N(C)C,-12.2 ± 0.8
C[C@@H](O)[C@@H](C)C1=CCON1>>C/C=C1\CCON1.CC=O,16.5 ± 0.7
C[C@@H](O)[C@@H](C)C1=CCON1>>C[C@@H](O)[C@@H](C)C(=N)CC=O,-38.6 ± 0.7
C[C@@H](O)[C@@H](C)C1=CCON1>>C[C@@H](O)[C@@H](C)C1=CC[OH+][N-]1,41.4 ± 0.7
C[C@@H](O)[C@@H](C)C1=CCON1>>C/C=C1\CCON1.C=CO,25.8 ± 0.7
C[C@@H](O)[C@@H](C)C1=CCON1>>C=CC(C)C1=CCON1.O,17.1 ± 0.7
Nc1ccc(Br)o1>>[NH2+]=C=C/C=C(\[O-])Br,33.3 ± 0.5
Nc1ccc(Br)o1>>NC=C=CC(=O)Br,17.7 ± 0.5
Nc1ccc(Br)o1>>N=C1CC=C(Br)O1,3.2 ± 0.5
Nc1ccc(Br)o1>>N=C1C=CC(Br)O1,-3.1 ± 0.5
C#CCCC(=O)OC.C=COC>>COCCC=C=CCC(=O)OC,-20.5 ± 0.5
COOc1ccc(O)o1>>COC(=O)/C=C\C(=O)O,-90.7 ± 0.4